Calculated start, saddle point and product (gas phase, no zero-point energy; ±0.6 kcal/mol)

ClC/C=C\Br → C=CC(Cl)Br ([1,3] shift of a group)

Reactant (Å):
C -0.570 0.091 1.230
C -0.441 -0.373 -0.010
C 0.491 0.138 -1.046
Cl 1.670 -1.140 -1.489
Br 0.420 1.529 1.937
H -1.265 -0.324 1.941
H -1.065 -1.214 -0.285
H -0.034 0.394 -1.961
H 1.061 0.992 -0.696

Transition state (Å), 56 kcal/mol above it:
C -0.301 -0.069 1.107
C -0.677 -0.145 -0.224
C 0.066 0.465 -1.200
Cl 1.881 -1.264 -0.056
Br 0.643 1.345 1.829
H -0.681 -0.758 1.845
H -1.368 -0.934 -0.487
H -0.105 0.246 -2.243
H 0.810 1.206 -0.952

Product (Å), at 3 kcal/mol:
C 0.206 -0.400 0.948
C -0.308 -0.294 -0.448
C -0.233 0.767 -1.246
Cl 1.338 -1.772 1.059
Br 1.044 1.209 1.615
H -0.589 -0.616 1.653
H -0.780 -1.208 -0.792
H -0.650 0.725 -2.240
H 0.241 1.683 -0.929

Changing bonds at start, saddle and product (Å; atoms numbered as listed): C3-Cl4 1.79, 2.76, 3.77; C1-Cl4 3.73, 2.75, 1.78


C=C(S)C(CC)CC → CCC(CC)C(C)=S ([1,3] hydrogen shift)

Reactant (Å):
C -0.664 1.284 1.488
C 0.339 0.443 1.222
S 1.816 0.384 2.194
C 0.388 -0.534 0.067
C 1.417 -0.081 -0.987
C 1.080 1.245 -1.655
C -0.977 -0.812 -0.562
C -1.906 -1.620 0.334
H -0.621 1.976 2.317
H -1.554 1.294 0.879
H 1.474 1.341 3.063
H 0.755 -1.483 0.475
H 1.485 -0.868 -1.740
H 2.399 -0.008 -0.518
H 1.028 2.049 -0.921
H 1.842 1.507 -2.388
H 0.123 1.202 -2.173
H -0.805 -1.363 -1.490
H -1.456 0.124 -0.853
H -2.864 -1.796 -0.155
H -1.467 -2.591 0.565
H -2.096 -1.109 1.276

Transition state (Å), 54 kcal/mol above it:
C -0.515 1.271 1.598
C 0.479 0.354 1.198
S 1.773 0.392 2.315
C 0.440 -0.594 0.035
C 1.442 -0.087 -1.026
C 1.101 1.272 -1.622
C -0.961 -0.799 -0.533
C -1.858 -1.613 0.391
H -0.191 2.301 1.709
H -1.548 1.164 1.285
H 0.336 1.138 2.788
H 0.812 -1.562 0.379
H 1.477 -0.840 -1.816
H 2.434 -0.051 -0.575
H 1.086 2.047 -0.857
H 1.845 1.553 -2.365
H 0.129 1.264 -2.113
H -0.863 -1.315 -1.491
H -1.421 0.167 -0.749
H -2.851 -1.742 -0.037
H -1.436 -2.603 0.561
H -1.972 -1.133 1.363

Product (Å), at -4 kcal/mol:
C -0.524 1.265 1.542
C 0.527 0.212 1.341
S 1.672 -0.059 2.463
C 0.516 -0.578 0.047
C 1.447 0.082 -0.990
C 1.084 1.497 -1.418
C -0.886 -0.836 -0.507
C -1.689 -1.796 0.361
H -0.609 1.905 0.664
H -1.499 0.791 1.678
H -0.299 1.864 2.418
H 0.967 -1.546 0.277
H 1.453 -0.571 -1.866
H 2.459 0.074 -0.580
H 1.210 2.208 -0.602
H 1.733 1.818 -2.231
H 0.056 1.563 -1.773
H -0.777 -1.263 -1.506
H -1.430 0.102 -0.635
H -2.678 -1.977 -0.057
H -1.177 -2.755 0.441
H -1.820 -1.414 1.373

Bond lengths, start to saddle to product (Å; atoms in order): S3-H11 1.34, 1.69, 2.75; C1-H11 2.65, 1.47, 1.09